Calculated reactions (gas phase, electronic energies; relative to separate molecules; closed-shell steps only; machine-learned potential)

# CCOC(=O)Br.[SiH3]CN1CN1

| product | barrier (kcal/mol) | kind |
|---|---|---|
| Br.CCOC(=O)N1CN1C[SiH3] | 12.9 ± 0.8 |  |
| CCOC(Br)O[SiH2]CN1CN1 | 39.5 ± 0.8 | addition |
| CC.O=C(Br)O[SiH2]CN1CN1 | 62.6 ± 0.8 |  |

# C=CSCCF.[PH2]#[N+]/C=C/[S-]

| product | barrier (kcal/mol) | kind |
|---|---|---|
| CC(SC=C=NP)SCCF | 32.9 ± 0.8 | addition |
| CC([PH]#[N+]/C=C/[S-])SCCF | 33.9 ± 0.8 | addition |
| FCCS/C=C/S/C=C/NP | 52.4 ± 0.8 | addition |
| FCCN(P)C(C=S)CC=S | 70.9 ± 0.8 |  |

# C=CC(C)(C#N)C(=O)Cl

| product | barrier (kcal/mol) | kind |
|---|---|---|
| C[C@]1(C#N)[C@H]2CO[C@]21Cl | 72.1 ± 2.1 |  |
| C#C.C/C(C#N)=C(/O)Cl | 73.2 ± 0.6 | loss of acetylene |
| C=CC(C)(Cl)C(=O)C#N | 73.2 ± 0.6 |  |
| C#C.CC(=C=N)C(=O)Cl | 75.3 ± 0.6 | loss of acetylene |
| C=CC(=C)C#N.O[C]Cl | 80.0 ± 0.7 |  |

# C[C@H]1CC(=C=O)[C@@H]2N[C@@H]2O1

| product | barrier (kcal/mol) | kind |
|---|---|---|
| CC1CC(=C=O)CC(=N)O1 | 52.8 ± 2.1 |  |
| CC1CC(=C=O)C(=N)CO1 | 61.7 ± 0.7 |  |
| C[C@H](O)CC(=C=O)[C@H]1C=N1 | 64.7 ± 0.7 |  |
| C[C@H]1CC2=C[C@H](NC2=O)O1 | 67.9 ± 2.1 | [1,3] shift of a group |
| CC1CC(=C=O)C=NCO1 | 74.3 ± 0.7 |  |
| C/C=C/C(=C=O)[C@@H]1N[C@@H]1O | 74.9 ± 0.7 |  |
| C[C@H]1CC(=C=O)[C@@H](C=O)N1 | 76.2 ± 2.1 |  |